Calculated reactions (gas phase, electronic energies; closed-shell steps only)

reaction, barrier (kJ/mol)
C=CON(F)C(=O)Cl -> O=CCO/C(Cl)=N/F | 96 ± 2
C=CON(F)C(=O)Cl -> O=CCO/C(Cl)=N\F | 112 ± 2
C=CON(F)C(=O)Cl -> C=CF.O=NC(=O)Cl | 282 ± 2
CC(P)=C=C(Cl)Br -> Br.CC(=P)C#CCl | 174 ± 2
CC(P)=C=C(Cl)Br -> Br.C=C(P)C#CCl | 202 ± 2
CC(P)=C=C(Cl)Br -> CC(=P)C#CBr.Cl | 203 ± 2
CC(P)=C=C(Cl)Br -> CC(P)(Br)C#CCl | 214 ± 9
CC(P)=C=C(Cl)Br -> C=C(P)C#CBr.Cl | 230 ± 2
CC(P)=C=C(Cl)Br -> CC(P)(Cl)C#CBr | 237 ± 2
CC(P)=C=C(Cl)Br -> C.P=C=C=C(Cl)Br | 328 ± 9
C=C1CC(F)(NN)C1=O -> C=C1C/C(=N\N)C1=O.F | 195 ± 3
C=C1CC(F)(NN)C1=O -> C=C(CC(=N)F)C(N)=O | 246 ± 3
C=C1CC(F)(NN)C1=O -> CC(=C=O)C/C(F)=N/N | 247 ± 9
C=C1CC(F)(NN)C1=O -> C=C1C[C@]2(F)NN[C@]12O | 255 ± 3
C=C1CC(F)(NN)C1=O -> C=CC/C(F)=N/N.[C-]#[O+] | 305 ± 3
C=C1CC(F)(NN)C1=O -> C=C(C)C(=O)/C(F)=N\N | 380 ± 3